Loss of methanethiol, calculated barrier and reaction energy (gas phase, no zero-point energy; products apart; closed-shell steps only; machine-learned potential)

(barrier, reaction energy; kcal/mol)
CC#CC(O)(NO)SC → CC#CC(=O)NO.CS: 31.3 ± 0.7, -1.5 ± 0.6
C/C=N\C(C)SC → C=C/N=C\C.CS: 50.7 ± 0.5, 22.6 ± 0.5
CS[C@@]1(N)C/C1=N\[C@@H](C)F → CC(F)/N=C1C=C\1N.CS: 64.9 ± 2.1, 24.1 ± 0.7
CS[C@@]1(N)C/C1=N\[C@@H](C)F → CC(F)/N=C1\CC1=N.CS: 65.2 ± 2.1, 32.5 ± 0.7
C=C(O)CN(CC)SC → C=C(O)/C=N/CC.CS: 65.9 ± 2.1, 4.2 ± 0.6
COC(C)C(=O)SC → COC(C)=C=O.CS: 72.1 ± 0.6, 46.4 ± 0.6
CC(S)(Br)CS → CC(=S)Br.CS: 81.1 ± 2.0, 20.7 ± 0.4
CC/C(Cl)=C(/CO)SC → CCC(Cl)=C=CO.CS: 89.1 ± 2.1, 35.6 ± 0.6